Loss of water, calculated (gas phase, no zero-point energy; closed-shell steps only; ±2 kJ/mol)

barrier in kJ/mol
NC(O)(SSCO)N(F)[SiH3]>>N=C(SSCO)N(F)[SiH3].O  218
C[C@H](C#N)[C@H](N)O>>CC(C#N)C=N.O  244
O[C@]1(Cl)CON[C@H]1CCl>>ClCC1=C(Cl)CON1.O  319
CPCC(C)(N)O>>CPCC(C)=N.O  217
CC(N)(O)S/C=C/O>>CC(=N)S/C=C/O.O  207
C#CC/C(SN(C)O)=C(/C)F>>C#CC/C(SN=C)=C(/C)F.O  209